Calculated reactions, lowest barriers found (gas phase, no zero-point energy; relative to separate molecules; ±0.8 kcal/mol)

{
 "reactant": "FC1=NCCN1.S/C=N/CCCl",
 "reactions_kcal_mol": [
  {
   "product": "FC1(C(S)/N=C/CCl)NCCN1",
   "reaction_energy": -14.8,
   "barrier": 36.7,
   "type": "addition"
  },
  {
   "product": "F[C@@]1([C@H](S)NCCCl)N=CCN1",
   "reaction_energy": -14.7,
   "barrier": 44.8,
   "type": "addition"
  }
 ]
}